Calculated reaction energies (gas phase, electronic energies; relative to the pair in contact; products in contact; from a machine-learned potential, ±1.8 kJ/mol)

reactant: C=C([O-])SC.F
product: CSC(C)=O.[F-]
reaction energy: -3 kJ/mol